Addition: 10 computed examples (electronic energies, gas phase; relative to separate molecules; closed-shell steps only)

(barrier, reaction energy; kcal/mol)
CSOCON.N=CC(F)=C=O → N=CC(F)(C=O)CSOCON: 62.3 ± 2.2, -28.3 ± 0.8
C=C1CC1(O)Br.SC1=CCC=N1 → O[C@@]1(Br)C=C1C[C@]1(S)CCC=N1: 41.0 ± 0.9, -21.0 ± 0.8
C/C=C\F.NC1=CSCO1 → C=C[C@@H](F)[C@]1(N)CSCO1: 42.2 ± 0.8, -23.5 ± 0.7
C/C(F)=C(/N)Cl.O=C1OC=C2CN12 → C/C(F)=C(\Cl)NC1(O)OC=C2CN21: 40.2 ± 0.9, -2.2 ± 0.9
C1=NP1.ClC1(Cl)C=C1 → ClC1(Cl)CC1N1C=P1: 17.2 ± 0.6, -22.4 ± 0.6
C=C1CC=CP1.COC=C=C=O → C=C1C=CC(C(=O)/C=C\OC)P1: 37.3 ± 0.8, -38.3 ± 0.8
Cc1cn[nH]c1Cl.N[SiH2]CF → C[C@@]1(N[SiH2]CF)C=NN[C@H]1Cl: 74.9 ± 0.8, 7.0 ± 0.8
CC(O)(S)CN.[C-]1=CCP=[O+]1 → CC(O)(CN)/[S+]=C1\CC[P-]O1: 31.6 ± 2.1, -55.1 ± 2.1
C=C1[S+]2[BH2-]C12C.NOC(=O)NS → CC12[BH2-][S+]1C2(C)[SH+]/N=C(\[O-])ON: 30.8 ± 0.8, -3.3 ± 0.9
O=C(C1=NC1)C1=NS(=O)OO1.OC(O)CCl → O=S1N=C(C([O-])(OC(O)CCl)C2=[NH+]C2)OO1: 33.0 ± 1.1, 14.4 ± 1.1